Loss of ammonia, calculated (gas phase, no zero-point energy; products apart; closed-shell steps only; ±0.5 kcal/mol)

(barrier, reaction energy; kcal/mol)
- N[C@H]1CON=C[C@@H]1O → N.OC1=CCON=C1: 59, 12
- C/C=C/C(N)CS → C/C=C/C=C/S.N: 65, 11
- CC(N)N[SiH2]O → C/C=N\[SiH2]O.N: 51, 20
- C/C=C(/CNN)C(C)C → C/C=C(/C=N)C(C)C.N: 69, -15
- C[C@H]1[C@H](N)C=C(C=O)N1C → Cc1ccc(C=O)n1C.N: 68, -15
- C/N=C\CCN → C=C/C=N\C.N: 59, 12
- C=CC/C(CCN)=N\C → C=CC/C(C=C)=N\C.N: 67, 15
- NC(O)(O)C=S → N.O=C(O)C=S: 39, 0
- C/N=C(/CN)COC → C=NC(=C)COC.N: 75, 14
- C/N=N/C(=S)N(C)N → C=NC(=S)/N=N/C.N: 71, 4
- NC[C@H](Br)[Si@@H](O)Cl → C=C(Br)[SiH](O)Cl.N: 56, 16
- NC=C(CN)CN → C=C(C=N)CN.N: 39, 12